Isomers by computed energy, kcal/mol (gas phase, electronic energies; best shapes found; ±0.8 kcal/mol)

isomer,energy
COC(=O)CSSCCC#N,0
CO[C@]1(O)CSS[C@H]1CC#N,10
CO/C(O)=C/SSCCC#N,19
COC(=O)CSSCC=C=N,24

isomer,energy
O=CC(C=O)=C1NN1,0
O=C/C(=C/O)C1=NN1,3
O=C/C(=C/[O-])C1=N[NH2+]1,3

isomer,energy
COC(=O)CSSCC(F)(F)F,0
CO/C(O)=C/SSCC(F)(F)F,20
CO/C(O)=C\SSCC(F)(F)F,25

isomer,energy
CCC(=O)C1(C)COC1,0
COC1=CCC1(C)CO,14
C=C(OC)C1(C)COC1,20